Calculated reactions (gas phase, electronic energies; products apart)

CCC1=C(C)C(C)([SH:1])[N:2](C)C1>>CCC1=C(C)C(C)([S-:1])[NH+:2](C)C1
broken S1–H3; formed N2–H3
barrier 24.2 ± 0.8 kcal/mol, ΔE 12.8 ± 0.8 kcal/mol

CCC1=[C:1](C)[C:2](C)([SH:3])[N:4](C)[CH2:5]1>>CCC([C:1](C)(/[C:2](C)=[N:4]/C)[SH:3])=[CH2:5]
broken C2–S3, N4–C5; formed C1–S3
barrier 59.9 ± 0.8 kcal/mol, ΔE 13.5 ± 0.8 kcal/mol

CCC1=C(C)[C:1](S)([CH3:2])[N:3](C)C1>>CC/C(C[NH:3]C)=C(\C)[C:1](S)=[CH2:2]
broken C1–N3, C2–H4; formed N3–H4
barrier 63.7 ± 0.8 kcal/mol, ΔE 19.4 ± 0.8 kcal/mol

CN1CC([CH2:2][CH3:1])=C([CH3:3])C1(C)S>>CN1CC(=[CH2:2])C(=[CH2:3])C1(C)S.[CH4:1]
broken C1–C2, C3–H4; formed C1–H4
barrier 85.9 ± 2.2 kcal/mol, ΔE 22.5 ± 0.8 kcal/mol